Calculated reactions, lowest barriers found (gas phase, electronic energies)

reaction, reaction energy, barrier (kcal/mol)
S=C=C1C=C(CCl)C1 -> C=C(C=C=C=S)CCl | -2.4 ± 0.6 | 34.4 ± 0.7
S=C=C1C=C(CCl)C1 -> ClCC1=CC2=C(C1)S2 | 25.3 ± 0.6 | 42.5 ± 0.6
S=C=C1C=C(CCl)C1 -> C=C1C=C([C]SCl)C1 | 16.7 ± 0.6 | 44.3 ± 0.6
S=C=C1C=C(CCl)C1 -> S=C1[C@@H]2C(CCl)=C[C@H]12 | 22.5 ± 0.6 | 73.9 ± 0.6
S=C=C1C=C(CCl)C1 -> S=CC1=CC(CCl)=C1 | 23.5 ± 2.1 | 77.6 ± 0.6
S=C=C1C=C(CCl)C1 -> S=CC1=C/C(=C/Cl)C1 | -7.2 ± 0.6 | 78.3 ± 0.6